Computed reactant, transition state and product (gas phase, no zero-point energy; ±1.8 kJ/mol)

C[C@H]1[C@@H]2OC[C@@]1(C)O2 → C/C=C(\C)COC=O

Reactant (Å):
C 0.509 -0.902 -1.748
C -0.383 -0.703 -0.545
C 0.026 -1.422 0.744
O -0.994 -1.093 1.674
C -1.034 0.339 1.489
C 0.027 0.463 0.395
C 0.516 1.802 -0.041
O 1.046 -0.436 0.963
H 1.557 -0.816 -1.470
H 0.293 -0.159 -2.516
H 0.350 -1.886 -2.187
H -1.443 -0.772 -0.793
H 0.335 -2.456 0.844
H -2.029 0.654 1.175
H -0.741 0.841 2.409
H 1.287 1.698 -0.802
H 0.936 2.341 0.808
H -0.307 2.387 -0.451

Transition state (Å), 194 kJ/mol above it:
C 0.394 -0.695 -1.813
C -0.397 -0.625 -0.532
C 0.204 -1.462 0.757
O -0.894 -1.071 1.713
C -0.904 0.321 1.604
C -0.304 0.567 0.268
C 0.405 1.786 -0.110
O 1.363 -0.957 1.012
H 1.448 -0.519 -1.602
H 0.054 0.036 -2.547
H 0.299 -1.683 -2.259
H -1.427 -0.983 -0.590
H 0.087 -2.551 0.681
H -1.935 0.698 1.625
H -0.330 0.838 2.377
H 1.462 1.489 -0.108
H 0.265 2.595 0.602
H 0.162 2.096 -1.126

Product (Å), at -97 kJ/mol:
C -0.251 -0.109 -2.405
C -0.421 -0.329 -0.935
C 0.094 -2.135 1.840
O -0.818 -1.166 1.700
C -0.294 0.152 1.498
C -0.075 0.500 0.051
C 0.559 1.848 -0.116
O 1.284 -1.991 1.838
H 0.212 0.846 -2.640
H -1.216 -0.150 -2.911
H 0.368 -0.897 -2.835
H -0.872 -1.274 -0.656
H -0.416 -3.093 1.966
H -1.031 0.820 1.941
H 0.643 0.249 2.046
H 1.534 1.870 0.375
H -0.053 2.624 0.352
H 0.701 2.117 -1.157

Changing bonds at start, saddle and product (Å; atoms numbered as listed): C2–C3 1.53, 1.65, 3.35; C6–O8 1.47, 2.38, 3.35